Hydrogen shift, calculated (gas phase, electronic energies; closed-shell steps only)

barrier, reaction energy in kcal/mol
O=C1C=C2CC[C@H](N2)[C@@H]1F | [O-]C1=CC2=CC[C@H]([NH2+]2)[C@@H]1F | 73 ± 1 | 42 ± 1
CC1=CN(C)PCC1=O | CC1C=[N+](C)[P-]CC1=O | 33 ± 1 | 21 ± 1
CC1=[O+][BH2-]CO1 | CC1O[BH2-]C=[O+]1 | 80 ± 1 | 23 ± 1
CCN1C(=O)CC/C1=C\N | CCN1C([O-])=CCC1C=[NH2+] | 84 ± 1 | 57 ± 2
O=C1CCNCN1 | [O-]C1=CC[NH2+]CN1 | 66 ± 1 | 52 ± 1
CC1=[O+][BH2-]CO1 | CC1OBCO1 | 37 ± 1 | -14 ± 1
C[C@H]1C(=S)BP[C@H]1O | CC1C(=[OH+])P[BH2-]C1=S | 30 ± 1 | 14 ± 1
CO[C@H]1C(=O)SC2=C[C@H]1CN2 | COC1=C([O-])SC2=[NH+]CC1C2 | 52 ± 1 | 9 ± 2
O=C1CCNCN1 | [O-]C1=NC[NH2+]CC1 | 61 ± 1 | 43 ± 1
FCN1CCCO[SiH2]C1(Cl)Cl | FC[NH+]1CCCO[SiH-]C1(Cl)Cl | 68 ± 1 | 58 ± 1